Addition: 15 computed examples (gas phase, electronic energies; relative to separate molecules; closed-shell steps only; from a machine-learned potential)

(barrier, reaction energy; kcal/mol)
CC(=O)Cl.S | CC(O)(S)Cl | 44.5 ± 0.3 | -2.2 ± 0.3
CC#CCC(=O)Cl.c1c[nH]cn1 | C=C=C(CC(=O)Cl)C1CN=CN1 | 42.3 ± 0.8 | -3.2 ± 0.8
N#Cc1ccc(CC(=O)Cl)cc1.NO | N#Cc1ccc(CC(O)(Cl)NO)cc1 | 29.1 ± 1.0 | -10.5 ± 1.0
O=C(Cl)CCO.Oc1ccccc1 | O=C(Cl)CCOC1C=CC=C(O)C1 | 64.3 ± 0.9 | 17.3 ± 0.9
C#CCCC(=O)Cl.Cl | C=C(Cl)CCC(=O)Cl | 37.9 ± 0.6 | -31.5 ± 0.6
C=CCCC(=O)Cl.NO | C=CCCC(O)(Cl)NO | 28.6 ± 0.6 | -8.6 ± 0.6
NCC(=O)Cl.Oc1ccccc1 | NC[C@H](Cl)O[C@@H]1C=CC=CC1=O | 62.1 ± 0.8 | 22.7 ± 0.8
C=COC.CN(C)CC(=O)Cl | COCC[N+](C)(C)/C=C(\[O-])Cl | 49.6 ± 0.8 | 6.2 ± 0.8
CNC.O=C(O)CCC(=O)Cl | CN(C)C(O)(Cl)CCC(=O)O | 29.3 ± 0.8 | -9.4 ± 0.8
C=C1CSC1.CC(O)(F)CP | CC(O)(F)CPCC1CSC1 | 46.1 ± 0.8 | -27.7 ± 0.8
CCC(=O)Cl.c1ccoc1 | O=C(Cl)CCC1C=CCO1 | 68.0 ± 0.7 | -3.5 ± 0.7
NC(=O)CC(=O)Cl.Oc1ccccc1 | N=C(CC(=O)Cl)OC1C=C(O)C=CC1 | 54.2 ± 1.1 | 29.5 ± 1.0
CN(S)C=O.OC#C/C=C\O | CN(C=O)SC(O)CC#CO | 29.3 ± 0.8 | -24.8 ± 0.8
C=C(C)CC(=O)Cl.CS | CSC(C)(C)CC(=O)Cl | 43.6 ± 0.7 | -22.9 ± 0.6
NO.O=C(Cl)COC(F)(F)F | NOC(O)(Cl)COC(F)(F)F | 35.3 ± 0.8 | -11.8 ± 0.8